Lowest calculated barriers found (gas phase, no zero-point energy; products apart; machine-learned potential)

Reactions of C=C=C(S)C(N)OCCC
* CC#CS.CCCOC=N, activation energy 50.0 ± 0.8 kcal/mol   ΔE = 11.3 ± 0.7 kcal/mol
* C#C/C(S)=C\OCCC.N, activation energy 54.8 ± 0.7 kcal/mol   ΔE = 18.7 ± 0.7 kcal/mol  (loss of ammonia)
* C=C=C(S)C=N.CCCO, activation energy 57.5 ± 0.7 kcal/mol   ΔE = 16.2 ± 0.7 kcal/mol
* C=C=C(S)C(N)O.C=CC, activation energy 77.9 ± 0.7 kcal/mol   ΔE = 17.8 ± 0.7 kcal/mol  (loss of propene)

---

Reactions of O[C@H](CS)[C@H](F)N1NN1
* [NH-]/[NH+]=N/[C@@H](F)[C@H](O)CS, activation energy 36.2 ± 2.1 kcal/mol   ΔE = -23.8 ± 0.7 kcal/mol  (ring opening)
* [NH-]/[NH+]=N\[C@@H](F)[C@H](O)CS, activation energy 37.2 ± 0.6 kcal/mol   ΔE = -24.1 ± 0.6 kcal/mol  (ring opening)